Computed reactant, transition state and product (gas phase, electronic energies; from a machine-learned potential, ±1.5 kcal/mol)

CC(=O)[C@@H]1C[C@H]1/C=C/C(F)(F)F → CC(=O)/C=C/C=C\CC(F)(F)F

21
reactant, positions in Å
C -0.4 -0.5 1.5
C -0.4 -1.1 0.1
C -0.8 0.4 0.4
C 0.1 1.5 -0.1
C 1.1 2.0 0.6
C -1.5 -2.0 -0.3
C -1.2 -3.1 -1.3
O -2.6 -1.8 0.2
C 2.0 3.1 0.0
F 1.7 3.4 -1.2
F 3.3 2.7 0.0
F 1.9 4.2 0.8
H 0.6 -0.4 1.9
H -1.1 -0.9 2.1
H 0.6 -1.2 -0.4
H -1.8 0.5 0.3
H -0.1 1.8 -1.1
H 1.4 1.7 1.6
H -0.3 -3.7 -0.9
H -2.0 -3.7 -1.4
H -0.8 -2.6 -2.2

21
transition state, 58.2 kcal/mol above the reactant
C -0.6 0.1 0.1
C -0.7 -1.3 -0.3
C -0.7 1.1 -0.9
C 0.4 2.0 -1.0
C 1.5 1.7 -0.1
C -1.3 -2.3 0.6
C -1.4 -3.7 0.0
O -1.8 -2.0 1.7
C 2.1 2.8 0.7
F 2.6 3.7 -0.1
F 3.0 2.4 1.6
F 1.1 3.5 1.4
H 0.5 0.4 0.6
H -1.3 0.3 1.0
H -0.3 -1.6 -1.2
H -1.5 1.2 -1.6
H 0.4 2.9 -1.6
H 2.2 0.9 -0.3
H -0.4 -4.1 0.0
H -2.1 -4.3 0.6
H -1.7 -3.7 -1.0

21
product, -9.6 kcal/mol relative to the reactant
C -0.2 -0.5 -0.2
C -1.0 -1.4 -0.6
C 0.3 0.6 -1.1
C 1.1 1.6 -0.8
C 1.8 1.8 0.5
C -1.4 -2.5 0.4
C -2.4 -3.5 -0.2
O -1.0 -2.5 1.5
C 1.6 3.2 1.1
F 2.0 4.1 0.2
F 2.3 3.3 2.2
F 0.3 3.4 1.3
H 1.5 1.1 1.3
H 0.2 -0.5 0.8
H -1.4 -1.5 -1.6
H -0.1 0.6 -2.1
H 1.4 2.3 -1.6
H 2.9 1.7 0.4
H -1.9 -4.1 -0.9
H -2.8 -4.1 0.7
H -3.3 -3.0 -0.6

Changing bonds at start, saddle and product (Å; atoms numbered as listed): C1–H13 1.08, 1.20, 2.70; C2–C3 1.52, 2.49, 2.46; C5–H13 2.80, 1.76, 1.09